Calculated relative energies of isomers, eV (electronic energies, gas phase; best shapes found)

isomer,energy
C/C(Cl)=C\SC(C)C(N)=O,0.00
C[C@@H]1SC[C@](C)(Cl)OC1=N,0.27 ± 0.03
CC1=C(N)OC(C)(Cl)CS1,0.36 ± 0.03
C=C(Cl)CS/C(C)=C(/N)O,0.77 ± 0.03
CC(=C=N)SCC(C)(O)Cl,1.20 ± 0.03

---

isomer,energy
COC1CCN=C(Cl)C1,0.00
C=CC(CC(=N)Cl)OC,0.69 ± 0.03
C=N/C(Cl)=C\C(C)OC,0.96 ± 0.03

---

isomer,energy
C=C1B(C)[C@@H](C)[C@@H]1C,0.00
C=CC(C)C(=C)BC,0.13 ± 0.02
CB[C@@]12CC[C@@H]1[C@@H]2C,0.39 ± 0.02
C=C[C@@H](C)[C@@H]1CB1C,0.67 ± 0.02

---

isomer,energy
CCNC(=N)CBr,0.00
CC/N=C(/N)CBr,0.11 ± 0.02
CCN/C(N)=C\Br,0.42 ± 0.02
CC[NH2+]/C([NH-])=C\Br,1.96 ± 0.02

---

isomer,energy
C=C1C[C@@H](CCl)O[C@H]1N(C)S,0.00
C/C(=C\N(C)S)CC(Cl)C=O,0.25 ± 0.03
C=C(C)C(O/C=C/Cl)N(C)S,0.88 ± 0.03
C=C(C)C1OCC(Cl)[N+]1(C)[S-],1.05 ± 0.03
C=C(C)C(/[O+]=C\CCl)N(C)[S-],2.22 ± 0.09

---

isomer,energy
NCC1CC=C(C(F)(F)F)SC1,0.00
NCC(C=S)C/C=C/C(F)(F)F,0.86 ± 0.04
C=CC(S/C=C/CN)C(F)(F)F,1.04 ± 0.04